Computed reactions, easiest found (electronic energies, gas phase; relative to separate molecules; machine-learned potential, ±0.09 eV)

product, reaction energy, barrier (eV)

C/C(O)=N\N=S.OCC=S
C/C(O)=N\N=[S+]/C([S-])CO	0.11	0.29